Isomers, calculated energies in kJ/mol (gas phase, no zero-point energy; best shapes found; machine-learned potential)

| isomer | energy |
|---|---|
| BC1=C(C)OC(C)C1 | 0 |
| B[C@H]1C[C@H](C)OC1=C | 53 ± 2 |
| BC(=C=C)CC(C)O | 148 ± 2 |

| isomer | energy |
|---|---|
| CS[C@H]1C(=O)NC(=O)[C@@H]1C(C)=O | 0 |
| CSC1C(=O)NC(=O)/C1=C(\C)O | 7 ± 4 |
| C=C(O)[C@H]1C(=O)NC(=O)[C@@H]1SC | 49 ± 4 |
| CS[C@H]1C(O)=NC(=O)[C@@H]1C(C)=O | 65 ± 4 |
| CS[C@H]1C(=O)N=C(O)[C@@H]1C(C)=O | 75 ± 4 |
| CSC(C(N)=O)C(=C=O)C(C)=O | 99 ± 4 |
| CSC(=C=O)C(C(C)=O)C(N)=O | 127 ± 4 |

| isomer | energy |
|---|---|
| COC(=O)C1CCNCO1 | 0 |
| CO/C(O)=C/CCNC=O | 24 ± 3 |
| C=NCCC(O)C(=O)OC | 29 ± 3 |
| C=NCOC(C)C(=O)OC | 68 ± 3 |
| CO[C@]1(O)[C@@H]2CCN1CO2 | 74 ± 3 |

| isomer | energy |
|---|---|
| CC1CC(=N)C1(C)C | 0 |
| C/C=C\C(N)=C(C)C | 0 |
| CC1C=C(N)C1(C)C | 22 ± 2 |
| CC(C)C(C)C=C=N | 34 ± 2 |

| isomer | energy |
|---|---|
| C[C@@H]1C=C[C@@](O)(C#N)C1(C)C | 0 |
| C=C(C)C(C)O/C(C#N)=C/C | 83 ± 3 |
| C=C(C)C(C)O/C(C#N)=C\C | 89 ± 3 |
| C=C[C@]1(C#N)O[C@@H](C)C1(C)C | 93 ± 3 |
| C=C=C(C#N)C(C)(C)C(C)O | 111 ± 3 |

| isomer | energy |
|---|---|
| COC(=O)C(=S)C(F)(Cl)Br | 0 |
| CO[C@]1([C@@](F)(Cl)Br)SC1=O | 64 ± 3 |
| COSC(=C=O)C(F)(Cl)Br | 88 ± 3 |

| isomer | energy |
|---|---|
| CO[C@H]1CON[C@H](C)C1 | 0 |
| CO[C@H]1[CH-]O[NH2+][C@H](C)C1 | 283 ± 3 |
| CO[C@@H]1[CH-][C@@H](C)[NH2+]OC1 | 284 ± 3 |

| isomer | energy |
|---|---|
| CCC(=S)OCC(C)C | 0 |
| CC(C)[C@H]1O[C@@H](S)[C@@H]1C | 60 ± 3 |
| C/C=C(\S)OCC(C)C | 73 ± 3 |

| isomer | energy |
|---|---|
| CCC#C/C(C)=N\CC | 0 |
| C/C=N/C(C)=C=CCC | 9 ± 3 |
| C=NC(C)=C=C(C)CC | 19 ± 3 |

| isomer | energy |
|---|---|
| NOC1=NCSN1P | 0 |
| C=NC1(P)NSNO1 | 94 ± 9 |
| C=NC(P)(N=S)ON | 188 ± 9 |